Calculated relative energies of isomers, kcal/mol (gas phase, electronic energies; best shapes found; from a machine-learned potential, ±0.6 kcal/mol)

COC(C=N)NC=N < CO/C(=C/N)NC=N < COC1=CNNCN1 < C=N/C(=C\NN)OC < COC1=C[NH2+]NC[N-]1
0, 3, 24, 36, 60

---

CC#CC/C=[NH+]/O < C/C=C1\CC1N=[OH+] < CC#CC/C=N/[OH2+]
0, 26, 27

---

CC1=CC(C)=C(C)C1 < C=C1CC(C)=C(C)C1 < CC1=C(C)[C@H]2C[C@H]2C1 < C=C1C[C@H]2C[C@@]2(C)C1 < C=C1C[C@]2(C)C[C@]12C
0, 5, 12, 14, 35

---

C/N=C(/C=S)OCO ≈ CNC1=C(S)OCO1 < CNC(=C=S)OCO
0, 0, 18

---

CC/C(F)=C(/C)C(=S)Cl < C/C=C(F)\C(C)=C(/S)Cl < C[C@H]1[C@@H](F)[C@]2(C)S[C@]12Cl < CC1=C(F)[C@H](C)[C@]1(S)Cl
0, 5, 7, 8

---

O/N=C(\CCl)CC1=[O+]C=CC1 < [OH2+]/N=C(\CCl)Cc1ccco1 < O/N=C(\CCl)Cc1ccc[oH+]1
0, 13, 16